Isomers by computed energy, kcal/mol (gas phase, no zero-point energy; best shapes found; from a machine-learned potential)

| isomer | energy |
|---|---|
| O=CC1CC=[NH+][N-]1 | 0 |
| O=C1[C@H]2C[C@@H]1NN2 | 5 ± 1 |
| [NH-]/[NH+]=C\CC=C=O | 13 ± 1 |
| [O-]C1=CN[NH+]=CC1 | 15 ± 1 |
| O[C@@]12[C@H]3C[C@@H]1N2N3 | 36 ± 1 |
| N=[NH+]C1CC=C1[O-] | 47 ± 2 |

---

| isomer | energy |
|---|---|
| O=C(F)CC1CS1 | 0 |
| O=CCCC(F)=S | 12 ± 1 |
| FC1=CC(S)CO1 | 19 ± 1 |
| F[C@]12C[C@H](CO1)S2 | 27 ± 1 |
| C=C(F)OCC=S | 36 ± 1 |

---

| isomer | energy |
|---|---|
| COP(C)(=O)OCBr | 0 |
| C=P(O)(OC)OCBr | 43 ± 1 |
| CP1(O)(OCBr)CO1 | 45 ± 1 |
| COP1(C)(O)OC1Br | 46 ± 1 |

---

| isomer | energy |
|---|---|
| C/C=C(\C#N)C(C)(O)CP | 0 |
| CC[C@@](O)(C#N)[C@@]1(C)CP1 | 1 ± 1 |
| C=C(C)C(C#N)(CC)OP | 3 ± 1 |
| CCC(O)(C#N)/C(C)=C\P | 5 ± 1 |
| C=C(CP)C(O)(C#N)CC | 6 ± 1 |
| CC[C@]1(C#N)O[C@]1(C)CP | 12 ± 1 |
| C=C(CP)OC(=C=N)CC | 40 ± 1 |